Computed reactions and their energies (gas phase, electronic energies; reactants and products apart; machine-learned potential)

{"reactant": "C=[N+](C)[O-].COC(=O)C1=CC1", "reactions_kj_mol": [{"product": "COC(=O)[C@]12C[C@H]1ON(C)C2", "reaction_energy": -247, "error": 3, "type": "[3+2] cycloaddition"}, {"product": "COC(=O)[C@]12C[C@H]1CN(C)O2", "reaction_energy": -238, "error": 3, "type": "[3+2] cycloaddition"}, {"product": "CO/C([O-])=C1\\CC1C[N+](C)=O", "reaction_energy": -14, "error": 9, "type": "addition"}]}
{"reactant": "C#CC1=CC1.C=[N+](C)[O-]", "reactions_kj_mol": [{"product": "C#C[C@]12C[C@H]1CN(C)O2", "reaction_energy": -216, "error": 3, "type": "[3+2] cycloaddition"}, {"product": "CN1CC=C(C2=CC2)O1", "reaction_energy": -200, "error": 3, "type": "[3+2] cycloaddition"}, {"product": "CN1CC(C2=CC2)=CO1", "reaction_energy": -206, "error": 3, "type": "[3+2] cycloaddition"}, {"product": "C#CC(=O)C=C.C=NC", "reaction_energy": -301, "error": 3}]}
{"reactant": "C=[N+](C)[O-].N#Cc1ccc(C2=CC2)cc1", "reactions_kj_mol": [{"product": "C=[N+]([O-])CC1(c2ccc(C#N)cc2)CC1", "reaction_energy": -201, "error": 4, "type": "addition"}, {"product": "C=C(C=O)c1ccc(C#N)cc1.C=NC", "reaction_energy": -295, "error": 4}, {"product": "[C-]#[N+]CN(C)Oc1ccc(C2=CC2)cc1", "reaction_energy": 33, "error": 4}]}